Easiest calculated reactions found for COO, by partner (gas phase, no zero-point energy; reactants and products apart; closed-shell steps only)

barrier and reaction energy in eV
formonitrile oxide → COO/N=C\O   1.01 ± 0.02   -1.60 ± 0.02
hydrogen bromide → CBr.OO   2.28 ± 0.01   -0.15 ± 0.01
formic acid → COOC(O)O   1.51 ± 0.01   -0.15 ± 0.01
isoprene → C=C(C)CCOOC   2.30 ± 0.01   -0.64 ± 0.01
hydroxyborane → COO[BH2-][OH2+]   0.51 ± 0.02   -0.36 ± 0.02
trimethylphosphine → CO.CP(C)(C)=O   0.47 ± 0.02   -4.08 ± 0.02
performic acid → COOC(O)OO   1.62 ± 0.01   -0.16 ± 0.01
trimethylamine → CO.C[N+](C)(C)[O-]   1.32 ± 0.02   -0.65 ± 0.02
silane → CO.O[SiH3]   1.59 ± 0.02   -4.12 ± 0.01
methanethiol → CO.C[SH]=O   1.45 ± 0.02   -1.56 ± 0.02
phosphine → CO.O=[PH3]   0.83 ± 0.01   -3.09 ± 0.01
formaldehyde oxide → COOCOO   -0.13 ± 0.01   -2.27 ± 0.01
methyl vinyl ether → COOC(C)OC   1.60 ± 0.01   -1.03 ± 0.01
imidazole → CO[C@@H]1N=CN[C@@H]1O   1.31 ± 0.09   -2.68 ± 0.02
methylenetrimethylphosphorane → COOP(C)(C)(C)C   -0.25 ± 0.02   -1.28 ± 0.02
1-methoxybutadiene → COC(/C=C/CO)OC   1.87 ± 0.09   -3.05 ± 0.02
phosphaethene → COOPC   1.10 ± 0.02   -1.68 ± 0.02